Computed reactions, easiest found (gas phase, no zero-point energy; reactants and products apart; closed-shell steps only)

FCN=C=NC1C=NO1

| product | reaction energy (kJ/mol) | barrier (kJ/mol) | kind |
|---|---|---|---|
| O=N/C=C/N=C=NCF | -8 ± 9 | 119 ± 3 | ring opening |
| O=N/C=C\N=C=NCF | +6 ± 3 | 161 ± 3 | ring opening |
| C#N.O=CN=C=NCF | -187 ± 3 | 304 ± 9 | retro-[2+2] cycloaddition |

COO.N=c1o[nH][nH]oo1

| product | reaction energy (kJ/mol) | barrier (kJ/mol) | kind |
|---|---|---|---|
| COOC1(N)ONNOO1 | -74 ± 3 | 167 ± 3 | addition |

C#CC(C)(NC)ON

| product | reaction energy (kJ/mol) | barrier (kJ/mol) | kind |
|---|---|---|---|
| C=C=C(C)NC.N=O | +105 ± 9 | 171 ± 3 |  |
| C=C=C(C)ON.C=N | +83 ± 2 | 203 ± 2 |  |
| C#C/C(C)=N/C.NO | +62 ± 2 | 208 ± 2 |  |
| C=C1NOC1(C)NC | -61 ± 2 | 298 ± 2 |  |

CC[C@H]1C(=S)[C@@H]1C

| product | reaction energy (kJ/mol) | barrier (kJ/mol) | kind |
|---|---|---|---|
| C/C=C1\SC1CC | -48 ± 2 | 94 ± 2 | [1,3] shift of a group |
| C/C=C(\C=S)CC | -76 ± 2 | 251 ± 2 |  |
| C=C.CC1C=C1S | +183 ± 2 | 278 ± 2 | loss of ethylene |